Computed reactions and their energies (gas phase, no zero-point energy; products apart; closed-shell steps only; from a machine-learned potential, ±0.03 eV)

NS[C@H]1C[C@H](N)CO1
→ NC1C=COC1.NS: energy change 1.10 eV
→ N.NSC1C=CCO1: energy change 0.80 eV  (loss of ammonia)
→ NC(CC=O)C[NH2+][S-]: energy change 0.62 eV
→ N.NSC1CC=CO1: energy change 0.62 eV  (loss of ammonia)
→ NSCC(N)CC=O: energy change 0.10 eV
→ C=C(N)CC(O)SN: energy change 0.10 eV
→ CC(OCC=N)SN: energy change 0.64 eV
→ COC(CC=N)SN: energy change 0.80 eV

---

C=C1COC(F)/C1=C/N
→ CC1=C(C=N)C(F)OC1: energy change -0.15 eV  ([1,5] hydrogen shift)
→ N[C@H]1CC2=C1[C@H](F)OC2: energy change 1.21 eV  (ring closure (ring of 4))
→ C=C(C=O)/C(=C/F)CN: energy change 0.57 eV

---

C=CC1=CSC(=O)CC1C
→ C[C@H]1CC(=O)S[C@H]2CC=C12: energy change 0.58 eV  (ring closure (ring of 4))
→ C=C/C(C=S)=C\C.C=C=O: energy change 2.28 eV  (retro-[4+2] cycloaddition)
→ C=C/C(=C/S)C(C)C=C=O: energy change 1.48 eV
→ C=C[C@H](C=S)[C@H](C)C=C=O: energy change 1.60 eV
→ C/C=C(\C=S)C(C)C=C=O: energy change 1.30 eV